Calculated reactions and barriers (gas phase, no zero-point energy; closed-shell steps only; ±0.6 kcal/mol)

reactant: CCS[C@@H]1[C@H:1]2[C:2](=O)[C@@:3]12[NH2:4]
product: CCSC([CH:1]=[C:2]=O)[CH:3]=[NH:4]
bonds: broken C1–C3, C2–C3, N4–H5; formed C3–H5
barrier: 71.8 kcal/mol
reaction energy: -15.7 kcal/mol


reactant: NCC[C:1]1=NC=N[CH2:2]1
product: NCC[CH:1]1N=CN=[CH:2]1
bonds: broken C2–H3; formed C1–H3
barrier: 27.6 kcal/mol
reaction energy: 3.6 kcal/mol

reactant: NCCC1=NC=[N:1][CH2:2]1
product: NCCc1nc[nH:1][cH:2]1
bonds: broken C2–H3; formed N1–H3
barrier: 37.2 kcal/mol
reaction energy: -14.6 kcal/mol

reactant: NC[CH2:1]C1=[N:2]C=NC1
product: NC/[CH:1]=C1\CN=C[NH:2]1
bonds: broken C1–H3; formed N2–H3
barrier: 74.4 kcal/mol
reaction energy: 6.2 kcal/mol

reactant: N[CH2:1]C[C:2]1=NC=[N:3]C1
product: N[C@H:1]1C[C@@:2]12C[NH:3]C=N2
bonds: broken C1–H4; formed C1–C2, N3–H4
barrier: 75.5 kcal/mol
reaction energy: 13.9 kcal/mol

reactant: N[CH2:1]C[C:2]1=NC=[N:3]C1
product: N[C@H:1]1C[C@:2]12C[NH:3]C=N2
bonds: broken C1–H4; formed C1–C2, N3–H4
barrier: 77.9 kcal/mol
reaction energy: 15.2 kcal/mol